[R]C=C with hydrogen bromide (addition): calculated barriers against R (gas phase, electronic energies; relative to separate molecules; lowest routes found; from a machine-learned potential)

R = allyl: Br.C=CCC=C → C=CCC(C)Br

| R | barrier (kcal/mol) | reaction energy (kcal/mol) |
|---|---|---|
| hydroxymethyl | 26.2 ± 0.4 | -25.4 ± 0.4 |
| dimethylamino | -0.8 ± 0.4 | -24.6 ± 0.5 |
| allyl | 30.4 ± 0.4 | -23.8 ± 0.5 |
| phenoxy | 16.4 ± 0.7 | -23.6 ± 0.7 |
| silyl | 33.5 ± 0.3 | -21.5 ± 0.3 |